Easiest reactions found, calculated (gas phase, electronic energies; products apart; closed-shell steps only; from a machine-learned potential, ±0.6 kcal/mol)

# CB(CO)N/N=C(/F)C#N
1. CB(CO)N=C=C(F)N=N; Ea = 57.0 kcal/mol   ΔE = 42.4 kcal/mol  ([1,5] shift of a group)


# CCC(Cl)=C=C(C)S
1. CCC#CC(C)=S.Cl; Ea = 32.5 kcal/mol   ΔE = 12.8 kcal/mol  (loss of hydrogen chloride)
2. CC/C(Cl)=C/C(C)=S; Ea = 40.4 kcal/mol   ΔE = -17.0 kcal/mol  ([1,3] hydrogen shift)
3. C=C(S)C#CCC.Cl; Ea = 42.2 kcal/mol   ΔE = 17.5 kcal/mol  (loss of hydrogen chloride)
4. CCC#CC(C)(S)Cl; Ea = 44.3 kcal/mol   ΔE = 4.5 kcal/mol  ([1,3] shift of a group)